Loss of ethylene, calculated reaction energy (electronic energies, gas phase; products apart; closed-shell steps only; machine-learned potential, ±0.6 kcal/mol)

reaction energy in kcal/mol
- CCO/C(F)=C(\N)C(C)F → C=C.C[C@@H](F)[C@H](N)C(=O)F: -4
- C=CC(C)(N)C=C → C=C.C=CC(C)=N: +15
- CCn1cncc(C)c1=N → C=C.Cc1cncnc1N: +13
- CCCC1=CCC1CCl → C=C.C=C1CCC1CCl: +26
- CCOBC=O → C=C.O=CBO: +15
- C=N/C(Br)=C/CCC → C=C.C=CC(Br)N=C: +26